Computed reactions, easiest found (electronic energies, gas phase; products apart; closed-shell steps only; ±0.6 kcal/mol)

CC[C@@H](N)[C@@H](C)N=O
  C/C=N/O.CCC=N   ΔE 3.3 kcal/mol; barrier 31.2 kcal/mol
  CCC(=N)C(C)NO   ΔE -10.1 kcal/mol; barrier 34.9 kcal/mol
  C/C=C/N.C/C=N/O   ΔE 5.4 kcal/mol; barrier 36.0 kcal/mol
  CCC(N)/C(C)=N\O   ΔE -16.8 kcal/mol; barrier 44.7 kcal/mol

* * *

C=C1CCC(C(C)Cl)=N1
  C=CC1=NC(=C)CC1.Cl   ΔE 16.6 kcal/mol; barrier 54.7 kcal/mol
  C/C=C1\CCC(CCl)=N1   ΔE 0.6 kcal/mol; barrier 62.8 kcal/mol
  CC1=NC(C(C)Cl)=CC1   ΔE -2.9 kcal/mol; barrier 74.8 kcal/mol
  CC1=N[C@@]2(CC1)C[C@@H]2Cl   ΔE 9.5 kcal/mol; barrier 88.2 kcal/mol

* * *

CC1=C(CBr)C(O)(CN)C1
  C=C(C)/C(CBr)=C(/O)CN   ΔE -5.4 kcal/mol; barrier 30.1 kcal/mol
  C=C(C)/C(CBr)=C(\O)CN   ΔE -3.7 kcal/mol; barrier 44.6 kcal/mol
  Br.C=C1C(C)=CC1(O)CN   ΔE 24.4 kcal/mol; barrier 72.5 kcal/mol
  CC(C)=C(CBr)C(=O)CN   ΔE -11.5 kcal/mol; barrier 77.8 kcal/mol

* * *

CC1(C)OCCCC1Br
  Br.CC1(C)C=CCCO1   ΔE 21.4 kcal/mol; barrier 55.5 kcal/mol
  CC1(C)CC(Br)CCO1   ΔE -0.8 kcal/mol; barrier 63.3 kcal/mol
  C=C(C)C(Br)CCCO   ΔE 15.8 kcal/mol; barrier 72.5 kcal/mol
  C=CCC(Br)C(C)(C)O   ΔE 12.1 kcal/mol; barrier 82.4 kcal/mol
  CC(C)=C(Br)CCCO   ΔE 15.8 kcal/mol; barrier 82.8 kcal/mol